Isomers, calculated energies in kJ/mol (gas phase, electronic energies; best shapes found)

CC1=CCC(C)C=C1 < C=C1CCC(C)C1=C < C=C1[C@@H](C)C=C[C@H]1C < C=C[C@H]1C[C@]1(C)C=C < C=C1[C@H](C)[C@H]2C[C@@]12C < C=C=C(C)C/C=C/C
0, 24 ± 1, 29 ± 1, 133 ± 1, 141 ± 1, 145 ± 1

ON(C(F)=S)C1CCS1 < O/N=C(\F)SC1CCS1 < [O-][NH+](C(F)=S)C1CCS1
0, 21 ± 3, 150 ± 3

CC1=C(N)C(C)C(=S)C1 < C=CC(=S)C(N)=C(C)C < C=C/C(S)=C(\N)C(=C)C < C=C[C@]12C[C@H](C)[C@@]1(N)S2 < C=CC1(S)CC(C)=C1N < C/C=C(\S)CC(C)=C=N < C/C=C(/S)CC(C)=C=N < C=CC(S)CC(C)=C=N
0, 80 ± 3, 97 ± 3, 116 ± 3, 120 ± 3, 123 ± 3, 126 ± 3, 139 ± 3

C=C1C=NC(C)(CC)C1 < C=C=CC/N=C(\C)CC < C#CCC(C)(CC)N=C
0, 151 ± 3, 167 ± 3

CC(F)(C=O)OC(=S)/C=C/O < C[C@]1(F)O[C@H]1/C(=C\O)C(=O)S < CC(F)(C=O)O/C(S)=C/C=O < C/C(F)=C\O/C(=C/O)C(=O)S < C/C(F)=C/O/C(=C\O)C(=O)S < CC(F)(C=O)OC(S)=C=CO
0, 3 ± 3, 16 ± 3, 29 ± 3, 40 ± 3, 133 ± 3